Isomers by computed energy, eV (gas phase, no zero-point energy; best shapes found; machine-learned potential)

C=NC(=C)OC(=O)Cl < O=C(Cl)OCC1=NC1 < O=C(Cl)OC12CN1C2 < C=C1CN1OC(=O)Cl
0.00, 0.78 ± 0.02, 1.25 ± 0.02, 2.33 ± 0.02

OBC1(Cl)CCN=N1 < OB[N+]1=C(Cl)CC[N-]1 < OB1N2NCCC12Cl
0.00, 0.26 ± 0.02, 0.75 ± 0.02

C=C(/C=C/CC)/C=C/NC < C=C(/C=C/NC)C/C=C/C < C/C=C/CC1=CC(NC)C1
0.00, 0.04 ± 0.03, 0.67 ± 0.03

N=C1C=[S+]C(=O)/C1=C/[S-] < N=C(C=S)C(=C=O)C=S < O=C=C1C2=CSC1SN2 < O=C1C2=C3NS[C@@H]2S[C@@H]13
0.00, 0.15 ± 0.03, 2.29 ± 0.03, 2.87 ± 0.04

C=C=S < C#CS < C1=CS1
0.00, 0.68 ± 0.01, 1.41 ± 0.01

CCC(=N)OCC(C)=O < C/C=C1\NC(C)(O)CO1 < CC=C=NC(C)(O)CO
0.00, 0.28 ± 0.03, 1.08 ± 0.03

C=C=CCl < C#CCCl < ClC1=CC1
0.00, 0.04 ± 0.01, 0.87 ± 0.01

CCC[C@@H](C)[C@@]1(CS)NO1 < CCCC(C)/C(=C/S)ON < CCC[C@@H](C)[C@H](C=S)ON
0.00, 0.15 ± 0.03, 0.20 ± 0.03

C[C@@]1(N)OCO[C@@H]1N < CC(=N)C(N)OCO < CC(N)(C=N)OCO < C[C-]([NH3+])OCOC=N
0.00, 0.44 ± 0.02, 0.47 ± 0.03, 3.01 ± 0.02

Fc1cnc2nsoc1-2 < O=C1N=CC(F)=C1N=S < O=C1N2C=C(F)C12N=S
0.00, 0.66 ± 0.09, 3.03 ± 0.09